Isomers, calculated energies in eV (gas phase, electronic energies; best shapes found)

| isomer | energy |
|---|---|
| CC1CSC(N)=N1 | 0.00 |
| CC(C)=NC(N)=S | 0.25 ± 0.02 |
| C=C(C)NC(N)=S | 0.32 ± 0.02 |
| C=C(C)/N=C(\N)S | 0.87 ± 0.02 |
| C=C(C)NC(=N)S | 0.92 ± 0.02 |
| CC(C)=[NH+]C(=N)[S-] | 1.18 ± 0.02 |
| C=C(C)/N=C(/[NH3+])[S-] | 1.61 ± 0.02 |
| C=C(C)[NH2+]C(=N)[S-] | 1.64 ± 0.02 |

---

| isomer | energy |
|---|---|
| [S-]c1n[s+]c2c(n1)OCC2 | 0.00 |
| S=C=N/N=C1/OCC=C1S | 0.23 ± 0.03 |
| S=C=N/N=C1/OCCC1=S | 0.40 ± 0.03 |
| S=C1CCOC12N=NC2=S | 1.56 ± 0.03 |
| S=C=N/N=C1/[OH+]CC=C1[S-] | 3.00 ± 0.03 |

---

| isomer | energy |
|---|---|
| CNOC(=O)C(=S)Br | 0.00 |
| CNOC1(Br)SC1=O | 0.78 ± 0.02 |
| CNOC1(Br)OC1=S | 1.42 ± 0.02 |

---

| isomer | energy |
|---|---|
| C=CC(O)C#CSC(C)(C)F | 0.00 |
| C=CC1O/C1=C/SC(C)(C)F | 0.12 ± 0.03 |
| C=C/C(O)=C\[C]SC(C)(C)F | 0.49 ± 0.03 |

---

| isomer | energy |
|---|---|
| CC1=NCOC(=O)C1=C=O | 0.00 |
| O=C1OCN=C2COC=C12 | 0.20 ± 0.03 |
| O=C=C(C=O)C1CN1C=O | 1.53 ± 0.03 |
| O=CC1=C2CN2COC1=O | 1.90 ± 0.03 |

---

| isomer | energy |
|---|---|
| CN1[C@@H](F)C[C@@H]2S[C@@H]21 | 0.00 |
| CN1CC(=S)CC1F | 0.03 ± 0.02 |
| CN1C=C(S)CC1F | 0.08 ± 0.03 |
| CN1C(S)=CCC1F | 0.11 ± 0.02 |
| CN1[C@@H](F)C=C[C@@H]1S | 0.29 ± 0.02 |

---

| isomer | energy |
|---|---|
| C=C=C(O)C(C)C=C | 0.00 |
| C#C[C@@]1(O)[C@H](C)[C@@H]1C | 0.33 ± 0.01 |
| C=C1O[C@@]12[C@H](C)[C@@H]2C | 0.81 ± 0.01 |

---

| isomer | energy |
|---|---|
| C=CNC(=S)Nc1ccccc1 | 0.00 |
| C/C=N\C(=S)Nc1ccccc1 | 0.14 ± 0.04 |
| C=CNC1=N[C@@H]2C=CC=C[C@@H]2S1 | 1.12 ± 0.04 |
| S=C1N=CC[C@@H]2C=CC=C[C@H]2N1 | 1.13 ± 0.04 |
| C=C/N=C(\[S-])[NH2+]c1ccccc1 | 1.23 ± 0.04 |
| C=C/N=C([S-])\[NH+]=C1\C=CC=CC1 | 2.41 ± 0.04 |

---

| isomer | energy |
|---|---|
| CC(=O)NN1C(=S)NCC1C | 0.00 |
| C=CCNC(=S)NNC(C)=O | 0.87 ± 0.03 |
| C=CCSC(=N)NNC(C)=O | 1.21 ± 0.03 |
| C=CCNC(=N)SOC(C)=N | 1.53 ± 0.03 |
| C=CCN/C(S)=N\NC(C)=O | 1.55 ± 0.03 |
| C=CC[NH2+]/C([S-])=N/NC(C)=O | 1.67 ± 0.03 |
| C=CC/N=C(\[S-])[NH2+]NC(C)=O | 1.86 ± 0.03 |

---

| isomer | energy |
|---|---|
| C=C(Cl)C(=C)c1cocc1S | 0.00 |
| C=C(Cl)C(=C)C1=COCC1=S | 0.16 ± 0.03 |
| S=C1COC=C1C1=C(Cl)CC1 | 0.26 ± 0.03 |
| C=C(Cl)C1=C2C(=S)COC2C1 | 1.39 ± 0.03 |
| ClC1=C2CSC3(COC=C23)C1 | 1.95 ± 0.03 |